[1,2] hydrogen shift, calculated (gas phase, electronic energies; closed-shell steps only; from a machine-learned potential)

reaction energy, barrier in kcal/mol
CO[C@@H](N)C[C@@H](N)NO → CO[C@@H](N)C[C@@H](N)[NH2+][O-]: 14 ± 1, 50 ± 1
C=NP[C@@](C)(N)[C@H](C)C(C)=O → C=[NH+][P-][C@@](C)(N)[C@H](C)C(C)=O: 12 ± 1, 55 ± 1
C=CC(C=O)S/C=C/C#CC → C=C/C(C[O-])=[S+]/C=C/C#CC: 59 ± 1, 59 ± 1
CC1=NC(=C=N)C1 → CC1C=C(C#[NH+])[N-]1: 56 ± 2, 67 ± 1
C=C=C1OC=NC1C → C=C=C1O[C]NC1C: 27 ± 1, 73 ± 1
CO/C=N/C(C)OC#CN → CO/C=N/C(C)O[C]C=N: 17 ± 1, 76 ± 1
CN[Si@@H](CN)[C@@H]1OCCN1N → CN[SiH](CN)[C-]1OCC[NH+]1N: 43 ± 1, 78 ± 1
CC1=CCP(C)C1(C)O → CC1=CC=[PH](C)C1(C)O: 36 ± 1, 80 ± 1
[SiH3]OC1=NCC1 → [SiH3]OC1=[NH+][CH-]C1: 51 ± 1, 87 ± 1
C=CO[C@@](C)(Br)[C@H](NN)OC → C=CO[C@@](C)(Br)[C@H](NN)[OH+][CH2-]: 80 ± 1, 94 ± 1